Calculated reactions, lowest barriers found (gas phase, no zero-point energy; reactants and products apart; closed-shell steps only; from a machine-learned potential)

CC1CCS1.N#C/N=C\CCl

| product | reaction energy (kcal/mol) | barrier (kcal/mol) |
|---|---|---|
| N=C=N[C@@H](CCl)C[C@@H]1CCS1 | -21.3 ± 0.8 | 73.6 ± 0.8 |

* * *

CCC#CC(C)O/C=C(/N)S

| product | reaction energy (kcal/mol) | barrier (kcal/mol) |
|---|---|---|
| CC=C=C(CC)C(N)(S)C=O | -14.8 ± 0.8 | 27.5 ± 0.8 |
| C=CC#CCC.N/C(S)=C/O | 11.9 ± 0.8 | 63.5 ± 0.8 |
| CCC#CC(C)OC=C=N.S | 32.5 ± 0.8 | 69.9 ± 0.8 |
| C#CC(C)O/C=C(/N)S.C=C | 31.4 ± 0.8 | 114.5 ± 0.8 |

* * *

CC(C)C(C)(N)C(O)O

| product | reaction energy (kcal/mol) | barrier (kcal/mol) |
|---|---|---|
| CC(C)C(C)(N)C=O.O | 12.4 ± 0.6 | 43.6 ± 0.6 |
| CC(C)C(C)([NH3+])[C-](O)O | 72.2 ± 0.6 | 75.2 ± 0.6 |
| CC(=N)C(O)C(C)C.O | 12.7 ± 0.6 | 83.8 ± 0.6 |
| CC(C)C(C)N.O=CO | 4.5 ± 0.6 | 84.2 ± 0.6 |

* * *

C=C(CC=S)N(F)N(C)[SiH3]

| product | reaction energy (kcal/mol) | barrier (kcal/mol) |
|---|---|---|
| C=C(CC=S)/N=N/C.F[SiH3] | -54.7 ± 0.7 | 5.5 ± 0.7 |

* * *

CN/C(N)=C(\C)P

| product | reaction energy (kcal/mol) | barrier (kcal/mol) |
|---|---|---|
| C[NH2+]/C([NH-])=C(\C)P | 37.6 ± 0.5 | 49.4 ± 0.5 |

* * *

CCC(N)(O)N1[SiH2]/C1=C\[SiH3]

| product | reaction energy (kcal/mol) | barrier (kcal/mol) |
|---|---|---|
| CC/C(N)=N/C(=C/[SiH3])[SiH2]O | -49.1 ± 0.7 | 16.9 ± 0.7 |
| CCC(N)=O.[SiH3]CC1=N[SiH2]1 | -4.9 ± 0.7 | 29.3 ± 0.7 |
| CCC(N)=O.[SiH3]/C=C1/N[SiH2]1 | -0.1 ± 0.7 | 36.5 ± 0.7 |
| CCC(=O)N1[SiH2]/C1=C\[SiH3].N | -1.5 ± 0.7 | 37.4 ± 0.7 |
| CCC(=N)N1[SiH2]/C1=C\[SiH3].O | 7.9 ± 0.7 | 45.9 ± 0.7 |

* * *

C/C=C(\N)CCSC(C)N

| product | reaction energy (kcal/mol) | barrier (kcal/mol) |
|---|---|---|
| CC=N.CCC1(N)CCS1 | 16.6 ± 0.7 | 48.6 ± 0.8 |
| C/C=C(\N)CCS.CC=N | 18.9 ± 0.7 | 49.8 ± 0.7 |
| C/C=C(\N)CC=S.CCN | 23.9 ± 0.7 | 57.9 ± 0.7 |
| CCC(=N)CCSC(C)N | -0.6 ± 0.7 | 71.2 ± 0.7 |
| CC=C=N.CCSC(C)N | 30.8 ± 0.7 | 113.8 ± 0.7 |
| CC#CCCSC(C)N.N | 29.9 ± 0.7 | 116.3 ± 0.7 |

* * *

CO/C=C1\C=CC=[S+]1

| product | reaction energy (kcal/mol) | barrier (kcal/mol) |
|---|---|---|
| C/[O+]=C/[C@@]12C=C[C@@H]1S2 | 65.6 ± 0.6 | 77.8 ± 0.6 |

* * *

CN(CCl)C1CN1

| product | reaction energy (kcal/mol) | barrier (kcal/mol) |
|---|---|---|
| [CH2-]/[NH+]=C/N(C)CCl | 24.9 ± 0.5 | 43.9 ± 0.5 |
| CN(CCl)CC=N | -13.0 ± 0.5 | 57.1 ± 0.5 |
| CN([C]CN)CCl | 27.0 ± 0.5 | 58.9 ± 0.5 |
| C1=NC1.CNCCl | 30.9 ± 0.5 | 67.1 ± 0.5 |
| C[NH+](CCl)C1[CH-]N1 | 75.2 ± 0.5 | 77.5 ± 0.5 |

* * *

CC[C@@H]1[C@@H](C)OCC1(C)C

| product | reaction energy (kcal/mol) | barrier (kcal/mol) |
|---|---|---|
| C=CC(CC)C(C)(C)CO | 14.3 ± 0.4 | 66.5 ± 0.4 |

* * *

CS/N=C(\OS)N(C)CN

| product | reaction energy (kcal/mol) | barrier (kcal/mol) |
|---|---|---|
| C/N=C(/NSC)OS.C=N | 24.9 ± 0.7 | 41.2 ± 0.7 |
| C/N=C(\OS)N(CN)SC | 3.6 ± 0.7 | 56.9 ± 0.7 |
| CS/N=C1\NCN1C.OS | 22.9 ± 0.7 | 59.9 ± 0.7 |
| C=N.CN/C(=N/SC)OS | 20.7 ± 0.7 | 68.3 ± 0.7 |

* * *

O=C1CCC=C1CCl

| product | reaction energy (kcal/mol) | barrier (kcal/mol) |
|---|---|---|
| C=C1C=CCC1=O.Cl | 17.7 ± 0.6 | 61.7 ± 0.6 |
| C=C/C(CCl)=C1\CO1 | 54.1 ± 0.6 | 79.8 ± 0.6 |
| OC1=C(CCl)C=CC1 | 13.5 ± 0.6 | 99.8 ± 0.6 |